Computed reactions and their energies (electronic energies, gas phase; relative to separate molecules; ±0.7 kcal/mol)

Reactions of C=CC(=C)C.OB(O)[SiH2]Cl
* CC(C)=CC[SiH](Cl)B(O)O, energy change -32.1 kcal/mol
* C=C[C@H](C)C[Si@H](Cl)B(O)O, energy change -27.6 kcal/mol
* C=C(C)C(C)OB(O)[SiH2]Cl, energy change -13.6 kcal/mol
* C/C=C(\C)C[SiH](Cl)B(O)O, energy change -32.4 kcal/mol
* CC(C)=CCOB(O)[SiH2]Cl, energy change -9.9 kcal/mol

Reactions of C=CC(=C)C.FC(F)(F)c1ccc([SiH2]Cl)cc1
* C=C[C@]1(C)C[C@H]2C=C([SiH2]Cl)[C@@H]1C=C2C(F)(F)F, energy change 0.8 kcal/mol